Calculated reaction path (electronic energies, gas phase; from a machine-learned potential, ±0.8 kcal/mol)

CCC(SC)/C(=C\N)SC=O → C=S.CC/C=C(/CN)SC=O

Reactant (Å):
C 0.719 2.576 1.166
C 0.904 1.324 0.325
C -0.328 0.423 0.320
S -0.701 -0.247 1.990
C 0.478 -1.606 2.079
C -0.317 -0.659 -0.732
C -1.456 -1.289 -1.097
N -2.692 -1.026 -0.560
S 1.185 -1.222 -1.459
C 1.317 -0.139 -2.858
O 2.225 -0.174 -3.642
H -0.116 3.173 0.794
H 1.613 3.196 1.133
H 0.516 2.325 2.205
H 1.118 1.611 -0.708
H 1.772 0.757 0.665
H -1.206 1.051 0.127
H 1.500 -1.243 1.996
H 0.280 -2.344 1.306
H 0.342 -2.063 3.056
H -1.429 -2.030 -1.885
H -3.414 -1.688 -0.777
H -2.690 -0.727 0.404
H 0.460 0.553 -2.934

Transition state (Å), 48.1 kcal/mol above it:
C 0.493 2.873 1.021
C 0.818 1.834 -0.045
C -0.183 0.720 -0.083
S -0.080 -0.305 2.366
C -0.134 -1.943 2.018
C 0.002 -0.498 -0.669
C -0.942 -1.565 -0.469
N -2.259 -1.220 -0.114
S 1.601 -1.011 -1.236
C 1.571 -0.277 -2.855
O 2.484 -0.362 -3.626
H -0.507 3.283 0.874
H 1.202 3.698 0.981
H 0.537 2.434 2.015
H 0.828 2.317 -1.027
H 1.815 1.422 0.107
H -1.204 0.992 0.162
H 0.793 -2.511 2.032
H -0.374 -2.016 0.630
H -1.025 -2.504 2.290
H -0.866 -2.413 -1.141
H -2.840 -2.033 0.026
H -2.283 -0.643 0.721
H 0.630 0.257 -3.063

Product (Å), at 30.1 kcal/mol:
C 0.509 2.843 0.706
C 0.607 1.979 -0.550
C -0.370 0.850 -0.501
S -0.054 -0.497 2.807
C 0.409 -2.038 2.844
C -0.121 -0.461 -0.606
C -1.172 -1.533 -0.459
N -2.420 -1.006 0.070
S 1.501 -1.110 -0.907
C 1.790 -0.477 -2.539
O 2.810 -0.658 -3.142
H -0.508 3.211 0.847
H 1.174 3.703 0.638
H 0.785 2.268 1.589
H 0.391 2.596 -1.426
H 1.623 1.605 -0.667
H -1.409 1.116 -0.335
H 1.451 -2.319 2.950
H -0.736 -2.338 0.148
H -0.305 -2.852 2.757
H -1.363 -1.969 -1.442
H -3.143 -1.708 0.013
H -2.302 -0.771 1.049
H 0.931 0.097 -2.926

Bond lengths, start to saddle to product (Å; atoms in order): C3-S4 1.84, 2.66, 3.59; C5-H19 1.09, 1.41, 2.94; C7-H19 3.15, 1.32, 1.10